Computed reactions, easiest found (gas phase, electronic energies; products apart; closed-shell steps only; machine-learned potential)

reaction, barrier, reaction energy (kJ/mol)
C[C@H](O)[C@]1(Cl)S[Si@]1(C)O>>C[C@H](O)C(=S)[Si@](C)(O)Cl  118 ± 3  -75 ± 3
C[C@H](O)[C@]1(Cl)S[Si@]1(C)O>>C/C(O)=C(/Cl)[Si](C)(O)S  218 ± 9  -46 ± 3
C/C(O)=C1/CP1>>C=C([PH-])C(C)=[OH+]  127 ± 9  +124 ± 9
C/C(O)=C1/CP1>>C=C1PC1(C)O  138 ± 9  +40 ± 2
C/C(O)=C1/CP1>>CC(O)C1=PC1  325 ± 9  +27 ± 2
C/C(O)=C1/CP1>>C=C=C1CP1.O  357 ± 2  +130 ± 2
C=C=C1C[C@H](C)PC[C@H]1C>>C=CPCC(C)C(=C)C=C  241 ± 3  +53 ± 3
C=C=C1C[C@H](C)PC[C@H]1C>>C=C=C1C[C@H](C)P(C)[C@H]1C  389 ± 3  -5 ± 3
C=C=C1C[C@H](C)PC[C@H]1C>>C[C@H]1CC2=CCC[C@@H]2CP1  447 ± 3  -116 ± 3